Isomers, calculated energies in kcal/mol (gas phase, no zero-point energy; best shapes found; machine-learned potential, ±0.3 kcal/mol)

C=C(OC)C(=O)CC  0.0
C=C(OC)C(=C)OC  20.8
COC1=C(OC)CC1  33.1